Loss of hydrogen fluoride, calculated barrier (gas phase, electronic energies; closed-shell steps only; ±0.03 eV)

barrier in eV
C#CC[C@@](C)(O)[C@](C)(O)F → C#CCC(C)(O)C(=C)O.F: 2.55
CO[C@@](F)(Cl)[C@@H](C)PC → CO/C(Cl)=C(/C)PC.F: 2.43
C[C@H](F)[C@@H](C)N=N → C/C=C(/C)N=N.F: 2.58
CN1CC(=N)CC1(C)F → C=C1CC(=N)CN1C.F: 1.47
FC1C=NNC1 → F.c1cn[nH]c1: 1.94
C[C@@H](F)[Si@@H](N)ON → C/C=[Si](\N)ON.F: 3.51
C[C@@H]([C@H](N)F)N(C)C → CC(C=N)N(C)C.F: 1.74
NC1(F)CCCCO1 → F.N=C1CCCCO1: 1.67
C[C@@]1(Cl)[C@H](F)NC[C@@H]1C(N)N → C[C@@]1(Cl)C=NC[C@@H]1C(N)N.F: 1.83
CNC(=O)/C(F)=C(C)\N=N\N → C\N=C1/O/C1=C(C)\N=N\N.F: 3.17
ON1CCC=C1C(O)(F)F → F.O=[N+]1CCC/C1=C(\[O-])F: 1.94
C=C(CSCC)C(N)F → C=C([C]N)CSCC.F: 1.84
C/C(O)=C(/C(C)F)N1CN1 → C/C=C(\C(C)=O)N1CN1.F: 1.68